Isomers, calculated energies in kcal/mol (electronic energies, gas phase; best shapes found; ±0.6 kcal/mol)

CC/C(N)=N/C(C)C < CC(=N)N(C)C(C)C < C=C(N)N(C)C(C)C < C=C([NH-])[NH+](C)C(C)C
0.0, 6.9, 16.5, 49.9

COC(CF)(COC(C)=O)OC < COC(CO)(OC)C(F)C(C)=O < C=C(O)OCC(CF)(OC)OC
0.0, 11.4, 29.8